Lowest calculated barriers found (gas phase, electronic energies; relative to separate molecules; ±0.8 kcal/mol)

FP1C2CN21.OC#COC=S
1. O/C([C]OC=S)=C\C/N=P\F; Ea = 15.4 kcal/mol, ΔE -41.5 kcal/mol

C/N=C(/N)Cl.NN/C(F)=C\S
1. CN[C@@](N)(Cl)[C@](F)(C=S)NN; Ea = 21.6 kcal/mol, ΔE -7.6 kcal/mol  (addition)
2. C=N[C@@](N)(Cl)[C@](F)(CS)NN; Ea = 42.7 kcal/mol, ΔE -10.0 kcal/mol  (addition)
3. CN([C@@H](N)Cl)[C@@](F)(C=S)NN; Ea = 43.9 kcal/mol, ΔE -5.1 kcal/mol  (addition)